[1,3] shift of a group, calculated (electronic energies, gas phase; closed-shell steps only)

(barrier, reaction energy; eV)
CN(C#[O+])[B-](F)(F)F>>C[O+]=C=N[B-](F)(F)F  3.55 ± 0.02  +1.11 ± 0.02
CON(C)CN(S)C(=O)F>>CO[N+](C)(S)C/N=C(\[O-])F  2.09 ± 0.03  +1.62 ± 0.03
O=CN(CCl)CC(F)(F)F>>FC(F)(F)CO/C=N/CCl  3.22 ± 0.03  +0.85 ± 0.03
CN(C=O)CO>>C/N=C/OCO  2.84 ± 0.02  +0.58 ± 0.02
CCN(C)C=O>>CC/N=C/OC  3.20 ± 0.02  +0.75 ± 0.02
CN(C)CN(C)C=O>>C/N=C\OCN(C)C  2.48 ± 0.02  +0.81 ± 0.02
C/C=C(\Cl)N1CS1>>CC1SCN=C1Cl  1.11 ± 0.09  -1.74 ± 0.02
NC(=O)CN(C=O)CCl>>NC(=O)C/N=C/OCCl  3.30 ± 0.03  +0.75 ± 0.03
CC(=O)CN(C)C=O>>C/N=C/OCC(C)=O  3.16 ± 0.03  +0.80 ± 0.02
CC(C)(N)C(=S)CO>>C=C(SO)C(C)(C)N  3.09 ± 0.03  +0.57 ± 0.02
C/C=C(\C=N\C)N(C)CN>>C/N=C(\C=N\C)C(C)CN  3.45 ± 0.03  -0.20 ± 0.03
CC1C=C(Cl)OC1>>C[C@H]1C[C@@H]1C(=O)Cl  2.24 ± 0.02  -0.38 ± 0.02
O=CN(CCl)CC(F)F>>FC(F)C/N=C/OCCl  3.32 ± 0.03  +0.85 ± 0.03
C/C=C1/CC=NN(C)C1SC>>C/C=C1/CC=N[N+](C)(C)C1[S-]  2.92 ± 0.03  +1.03 ± 0.03
CC(=O)CCN(C)C=O>>CO/C=N/CCC(C)=O  3.23 ± 0.03  +0.78 ± 0.03
N=C1CC(N=O)O1>>N=C1CON=CO1  2.32 ± 0.10  -1.01 ± 0.02
CN(C=O)CCF>>CO/C=N/CCF  3.22 ± 0.02  +0.76 ± 0.02
CC/C(CN)=C(\C)Br>>C=C(CC)C(C)(N)Br  3.26 ± 0.09  -0.26 ± 0.02
O=c1ccn(Cl)cc1>>O=C1C=CN=CC1Cl  1.88 ± 0.09  -0.43 ± 0.02
C#CC1=C(O/C=C/C)CCO1>>C#CC(=O)C1(O/C=C/C)CC1  2.42 ± 0.09  +0.18 ± 0.02
NN=C=C(O)OCF>>N#CC(N)(O)OCF  1.54 ± 0.02  -2.57 ± 0.02
CCSC(=N)O>>CCNC(O)=S  3.40 ± 0.02  -0.43 ± 0.02
CN(C=O)CCO>>C/N=C/OCCO  3.11 ± 0.02  +0.71 ± 0.02
SSC1=NOCC1>>S=C1CCON1S  2.08 ± 0.02  +0.63 ± 0.02